Loss of methane, calculated (gas phase, no zero-point energy; products apart; closed-shell steps only; from a machine-learned potential)

(reaction energy, barrier; kJ/mol)
- C[BH2-]OC1=[NH+]C(=O)C(Br)=C1 → BOC1=NC(=O)C(Br)=C1.C: +32 ± 3, 131 ± 3
- CC/C(O)=C(\[SiH3])CC → C.C=C([SiH3])C(=O)CC: +39 ± 2, 263 ± 2
- CC1(NN)CCCC=N1 → C.NNC1=NC=CCC1: +28 ± 3, 293 ± 3
- CC[C@@H](Cl)[C@](C)(N)O → C.CCC(Cl)C(N)=O: -9 ± 2, 350 ± 2
- CC(N)N(N)C(=S)N(N)[SiH3] → C.N=CN(N)C(=S)N(N)[SiH3]: +41 ± 3, 373 ± 9
- C[C@@H](O)[C@@H](P)C(=N)CCCl → C.N=C(CCCl)C(P)C=O: +59 ± 3, 389 ± 3
- C/C=C(PC)\C(C)=C(\C)N → C.C=CC(=C=C(C)N)PC: +140 ± 3, 391 ± 3
- C=C(NN)/C(=C/C)C(C)O → C.C=C(NN)/C(C=O)=C/C: +52 ± 3, 396 ± 3
- CO/C(=N/N)C(C)F → C.CO/C(=C/F)N=N: +164 ± 2, 414 ± 2
- C[C@@H]1CC[C@@H](C)[C@](O)(C#N)N1 → C.C[C@@H]1CCC=N[C@@]1(O)C#N: +78 ± 3, 445 ± 3